CBr with 10 partners: lowest calculated barriers found (gas phase, no zero-point energy; relative to the pair in contact; products in contact; from a machine-learned potential)

hydroxide: O.[CH2-]Br, barrier 3.3 ± 0.2 kcal/mol, ΔE 0.8 ± 0.2 kcal/mol
cyanide: CC#N.[Br-], barrier 5.9 ± 0.4 kcal/mol, ΔE -45.3 ± 0.3 kcal/mol
methanethiolate: CSC.[Br-], barrier 2.4 ± 0.3 kcal/mol, ΔE -34.6 ± 0.3 kcal/mol
azide ion: CN=[N+]=[N-].[Br-], barrier 9.5 ± 0.4 kcal/mol, ΔE -17.1 ± 0.4 kcal/mol
hydroperoxide ion: OO.[CH2-]Br, barrier 6.2 ± 0.3 kcal/mol, ΔE 5.8 ± 0.3 kcal/mol
dihydrogen phosphate: COP(=O)(O)O.[Br-], barrier 15.3 ± 0.6 kcal/mol, ΔE -23.4 ± 0.6 kcal/mol
acetaldehyde enolate: C=COC.[Br-], barrier 4.8 ± 0.4 kcal/mol, ΔE -29.9 ± 0.4 kcal/mol
methoxide: CO.[CH2-]Br, barrier 4.6 ± 0.3 kcal/mol, ΔE 4.0 ± 0.3 kcal/mol
fluoride: CF.[Br-], barrier 0.9 ± 0.2 kcal/mol, ΔE -32.4 ± 0.3 kcal/mol
nitronium: O=[NH+][O-].[CH2+]Br, barrier 29.9 ± 0.4 kcal/mol, ΔE 8.0 ± 0.4 kcal/mol